Isomers, calculated energies in kJ/mol (gas phase, electronic energies; best shapes found; ±3 kJ/mol)

NC(S)C1=C(SC(=O)S)N1  0
NC(S)C1=C(SC(O)=S)N1  10
[NH3+]C([S-])C1=C(SC(=O)S)N1  72

---

CC(=C=O)[SiH2]N  0
C=C(C=O)[SiH2]N  29
CC#CO[SiH2]N  39

---

CC(CO)OS(C)(=O)=O  0
C=S(=O)(O)OC(C)CO  201
CS1(=O)(O)CC(CO)O1  213

---

O[C@]12CCPC[C@H]1OC=NC2  0
CCPCC1OC=NCC1=O  64
C/N=C\OC1CPCCC1=O  68
[O-][C@]12CCPC[C@H]1OC=[NH+]C2  194